[R]CC(N)O ([1,3] hydrogen shift): calculated barriers for 7 substituents R (gas phase, no zero-point energy; closed-shell steps only; lowest routes found; ±0.5 kcal/mol)

R = ethyl: CCCC(N)O → CC[CH-]C([NH3+])O

R,barrier relative to R = H / kcal/mol,reaction energy / kcal/mol
trifluoromethyl,-9.5,+53.9
2-furyl,-8.3,+53.6
oxiranyl,-4.6,+59.3
difluoromethyl,-2.8,+62.6
H,0.0,+68.3
amino,+0.6,+65.0
ethyl,+1.8,+70.7
(R = H: 71.7 kcal/mol)